Addition: 15 computed examples (gas phase, electronic energies; relative to separate molecules; closed-shell steps only)

(barrier, reaction energy; kJ/mol)
C=C(O)CP.N=[N+]1C=NC([O-])=NP1>>O=C(CP)CNN1C=NC(=O)NP1  29 ± 4  -305 ± 4
CC(=S)C(=O)S.CCCCC=O>>CCCCC(O)OC(=S)C(C)=S  58 ± 4  -39 ± 4
C=C(O)CN=O.CCC(=S)BS>>C=C(O)/C=N/OSC(BS)CC  103 ± 4  -90 ± 4
C1=NC2=C(CS2)O1.O=NCCOP>>POC/C=N/O[C@]12N=CO[C@H]1CS2  104 ± 4  -209 ± 4
C=C1SCSS1.CC(O)(F)CS>>C[C@]1(SC[C@](C)(O)F)SCSS1  149 ± 9  -90 ± 4
NC(=S)OC=S.ON1[SiH2]C1S>>N[C@](S)(OC=S)ON1[SiH2][C@@H]1S  154 ± 3  -14 ± 3
C=N/C=C/SC.O[C@H]1C[C@@H]1Cl>>CS/C=C/NCO[C@H]1C[C@@H]1Cl  156 ± 3  -71 ± 3
O=NC(=O)CO.OCOC#CBr>>O=NC(O)(CO)OCOC#CBr  160 ± 9  -59 ± 9
CC(=N)C1CS1.CC(N)/C=C\F>>C=C(N[C@H](CF)[C@H](C)N)[C@H]1CS1  177 ± 4  -59 ± 4
C#CCN(C)C.O=C(Cl)CF>>C=C(CN(C)C)O/C(Cl)=C/F  178 ± 3  -42 ± 3
CC1NP1.COCC#CN>>COC[C@H]([C]N)N1P[C@@H]1C  201 ± 3  -25 ± 3
C=C/C=C1\CN1.C=C1O[C@H]2C[C@@H]12>>C=C1O[C@H]2C[C@@]12C/C=C\[C@H]1CN1  217 ± 4  -128 ± 4
CCS/N=C/N.N[SiH2]CF>>CCSNC(N)N[SiH2]CF  217 ± 3  -32 ± 3
NCC(O)(F)S.SC1CC=CO1>>O[C@](F)(S)CN[C@H]1CO[C@H](S)C1  256 ± 4  -53 ± 4
C=C(C)CPC.C=C(O)BCC>>C=C(BCC)OCC(C)CPC  259 ± 4  -50 ± 4